Lowest calculated barriers found (electronic energies, gas phase; reactants and products apart; closed-shell steps only)

reactant: N=C1NC1C/C(S)=C/S
product: N[C@@]12N[C@@H]1C/C(=C/S)S2
barrier: 99 ± 3 kJ/mol
reaction energy: -96 ± 3 kJ/mol

reactant: N=C1NC1C/C(S)=C/S
product: N=C1S/C(=C\S)CC1N
barrier: 110 ± 3 kJ/mol
reaction energy: -178 ± 3 kJ/mol

reactant: N=C1NC1C/C(S)=C/S
product: N=CC/C(S)=C/S.[C-]#[NH+]
barrier: 162 ± 3 kJ/mol
reaction energy: 17 ± 3 kJ/mol

reactant: N=C1NC1C/C(S)=C/S
product: C=C(S)CS.N=C1C=N1
barrier: 185 ± 3 kJ/mol
reaction energy: 140 ± 3 kJ/mol

reactant: N=C1NC1C/C(S)=C/S
product: S[C@@H]1C[C@H]2N=C2N[C@H]1S
barrier: 206 ± 3 kJ/mol
reaction energy: 0 ± 3 kJ/mol

reactant: O=NCC12CCN1CO2
product: C=NCCC(=O)CN=O
barrier: 144 ± 3 kJ/mol
reaction energy: -117 ± 3 kJ/mol

reactant: O=NCC12CCN1CO2
product: C=O.O=NCC1=NCC1
barrier: 164 ± 3 kJ/mol
reaction energy: 21 ± 3 kJ/mol

reactant: O=NCC12CCN1CO2
product: O/N=C\C12CCN1CO2
barrier: 263 ± 3 kJ/mol
reaction energy: -55 ± 3 kJ/mol

reactant: C1=NSCCN1.CC1=CC1CS
product: CC1=C(CS)C1N1CNCCS1
barrier: 185 ± 4 kJ/mol
reaction energy: -28 ± 4 kJ/mol

reactant: C1CC(C2CCCO2)C1
product: OCC/C=C/C1CCC1
barrier: 352 ± 2 kJ/mol
reaction energy: 41 ± 2 kJ/mol

reactant: C1CC(C2CCCO2)C1
product: C=CCC(O)C1CCC1
barrier: 361 ± 2 kJ/mol
reaction energy: 39 ± 2 kJ/mol

reactant: CO[C@@]1(F)O[C@@](C)(N)CS1
product: CC1(N)CS1.COC(=O)F
barrier: 133 ± 3 kJ/mol
reaction energy: 42 ± 3 kJ/mol

reactant: CO[C@@]1(F)O[C@@](C)(N)CS1
product: C=C(N)CSC(O)(F)OC
barrier: 168 ± 3 kJ/mol
reaction energy: 55 ± 3 kJ/mol

reactant: CO[C@@]1(F)O[C@@](C)(N)CS1
product: CC1(N)CSC(=O)O1.CF
barrier: 315 ± 3 kJ/mol
reaction energy: -17 ± 3 kJ/mol

reactant: CO[C@@]1(F)O[C@@](C)(N)CS1
product: C=C1CSC(F)(OC)O1.N
barrier: 336 ± 3 kJ/mol
reaction energy: 103 ± 3 kJ/mol

reactant: O=NO.O=c1[nH]scc1Cl
product: O=NOC1(O)NSC=C1Cl
barrier: 76 ± 3 kJ/mol
reaction energy: 41 ± 3 kJ/mol

reactant: O=NO.O=c1[nH]scc1Cl
product: O=NO[C@@H]1SNC(=O)[C@H]1Cl
barrier: 189 ± 3 kJ/mol
reaction energy: -16 ± 3 kJ/mol

reactant: OCN(S)CNS
product: C=O.SNCNS
barrier: 196 ± 2 kJ/mol
reaction energy: 75 ± 2 kJ/mol

reactant: OCN(S)CNS
product: C=NS.OCNS
barrier: 231 ± 2 kJ/mol
reaction energy: 63 ± 2 kJ/mol

reactant: O=C(O)CC1CCCO1
product: O=C(O)/C=C/CCCO
barrier: 237 ± 2 kJ/mol
reaction energy: 42 ± 2 kJ/mol

reactant: O=C(O)CC1CCCO1
product: CC1CCCO1.O=C=O
barrier: 322 ± 2 kJ/mol
reaction energy: -21 ± 2 kJ/mol

reactant: O=C(O)CC1CCCO1
product: O.O=C=CC1CCCO1
barrier: 334 ± 2 kJ/mol
reaction energy: 159 ± 2 kJ/mol

reactant: O=C(O)CC1CCCO1
product: C=C=O.OC1CCCO1
barrier: 348 ± 2 kJ/mol
reaction energy: 168 ± 2 kJ/mol

reactant: O=C(O)CC1CCCO1
product: O=C(O)C/C=C/CCO
barrier: 356 ± 2 kJ/mol
reaction energy: 45 ± 2 kJ/mol

reactant: O=C(O)CC1CCCO1
product: C=CCC(O)CC(=O)O
barrier: 358 ± 2 kJ/mol
reaction energy: 29 ± 2 kJ/mol

reactant: O=C(O)CC1CCCO1
product: O[C@@H]1C[C@H]2CC[C@H](O2)O1
barrier: 395 ± 2 kJ/mol
reaction energy: 52 ± 2 kJ/mol

reactant: O=C(O)CC1CCCO1
product: OC1(O)CC12CCCO2
barrier: 402 ± 2 kJ/mol
reaction energy: 164 ± 2 kJ/mol

reactant: CC1(C)CC=NC=C1N
product: C[C@@]12CCN=C[C@]1(N)C2
barrier: 239 ± 3 kJ/mol
reaction energy: 50 ± 3 kJ/mol

reactant: CC1(C)CC=NC=C1N
product: CC1(C)CCN=CC1=N
barrier: 293 ± 3 kJ/mol
reaction energy: -3 ± 3 kJ/mol

reactant: N=C1[C@@H]2C[C@@]1(O)S2
product: N=C=C(O)CC=S
barrier: 108 ± 2 kJ/mol
reaction energy: -6 ± 2 kJ/mol

reactant: N=C1[C@@H]2C[C@@]1(O)S2
product: C=C(O)C(=N)C=S
barrier: 150 ± 2 kJ/mol
reaction energy: -107 ± 2 kJ/mol

reactant: N=C1[C@@H]2C[C@@]1(O)S2
product: C=CC(=N)C(O)=S
barrier: 178 ± 2 kJ/mol
reaction energy: -143 ± 2 kJ/mol

reactant: N=C1[C@@H]2C[C@@]1(O)S2
product: CC1SC(=O)C1=N
barrier: 304 ± 2 kJ/mol
reaction energy: -171 ± 2 kJ/mol

reactant: N=C1[C@@H]2C[C@@]1(O)S2
product: N#CC1(O)CCS1
barrier: 322 ± 2 kJ/mol
reaction energy: -137 ± 2 kJ/mol

reactant: CC1(CP)CBBO1
product: B[C@@H]1BO[C@@]1(C)CP
barrier: 117 ± 2 kJ/mol
reaction energy: 8 ± 2 kJ/mol

reactant: CC1(CP)CBBO1
product: CC1(CP)BOBC1
barrier: 158 ± 2 kJ/mol
reaction energy: -199 ± 2 kJ/mol

reactant: CC1(CP)CBBO1
product: C/C(=C\P)CBBO
barrier: 254 ± 2 kJ/mol
reaction energy: 32 ± 2 kJ/mol

reactant: CC1(CP)CBBO1
product: C.PCC1=CBBO1
barrier: 360 ± 3 kJ/mol
reaction energy: 68 ± 2 kJ/mol

reactant: CC1=CON1C#N.NO/C(F)=C/O
product: CC1=CON1/C=N/C(F)(C=O)ON
barrier: 141 ± 4 kJ/mol
reaction energy: -132 ± 4 kJ/mol

reactant: CC1=CON1C#N.NO/C(F)=C/O
product: CC1=CON1C(=N)O/C=C(\F)ON
barrier: 209 ± 4 kJ/mol
reaction energy: -70 ± 4 kJ/mol